Isomers by computed energy, kcal/mol (electronic energies, gas phase; best shapes found; from a machine-learned potential, ±0.4 kcal/mol)

isomer,energy
CC(=O)CC(C)C(=O)[O-],0.0
C/C([O-])=C/C(C)C(=O)O,13.3
C=C([O-])CC(C)C(=O)O,15.3
C/C([O-])=C\C(C)C(=O)O,17.3
CC(=O)C/C(C)=C(\[O-])O,21.6
CC1=C([O-])OC(C)(O)C1,24.4